Computed reactions, easiest found (electronic energies, gas phase; relative to separate molecules; products apart, ions in contact; closed-shell steps only)

reactant: C=C(Cl)C(F)=S.N#CC=C1SS1
product: FC1=C(Cl)CN=C(C=C2SS2)S1
barrier: 0.71 ± 0.04 eV
reaction energy: -0.88 ± 0.04 eV


reactant: CCC(C)(SC)C(C)(C)N
product: C=C(C)C(C)(CC)SC.N
barrier: 3.23 ± 0.03 eV
reaction energy: 0.56 ± 0.03 eV

reactant: CCC(C)(SC)C(C)(C)N
product: C.CCC(C)(SC)C(C)=N
barrier: 3.62 ± 0.09 eV
reaction energy: 0.43 ± 0.03 eV


reactant: C[C@@H](O)[C@](C=N)(N=N)NO
product: CC(O)C(=[NH2+])C=N.N#N.[OH-]
barrier: 0.45 ± 0.03 eV
reaction energy: -1.39 ± 0.03 eV

reactant: C[C@@H](O)[C@](C=N)(N=N)NO
product: CC(O)/C(=C/[NH-])[NH2+]O.N#N
barrier: 0.58 ± 0.03 eV
reaction energy: -1.20 ± 0.03 eV

reactant: C[C@@H](O)[C@](C=N)(N=N)NO
product: C[C@@H](O)[C@](C=N)(N=[NH2+])N[O-]
barrier: 1.90 ± 0.03 eV
reaction energy: 1.11 ± 0.09 eV


reactant: CCC(C)N(S)C=C(C)C
product: CCC(C)/[N+]([S-])=C/C(C)C
barrier: 1.22 ± 0.03 eV
reaction energy: -0.33 ± 0.03 eV


reactant: C=C1[C@]2(C)C[C@]12O
product: CC1=C(C)C(=O)C1
barrier: 0.98 ± 0.01 eV
reaction energy: -2.07 ± 0.01 eV

reactant: C=C1[C@]2(C)C[C@]12O
product: C=C(C)C(=C)[C]O
barrier: 1.20 ± 0.02 eV
reaction energy: 0.39 ± 0.01 eV

reactant: C=C1[C@]2(C)C[C@]12O
product: C=C=C(C)C(=C)O
barrier: 1.63 ± 0.01 eV
reaction energy: -1.14 ± 0.01 eV

reactant: C=C1[C@]2(C)C[C@]12O
product: C=C1CC(O)=C1C
barrier: 1.92 ± 0.01 eV
reaction energy: -1.37 ± 0.01 eV

reactant: C=C1[C@]2(C)C[C@]12O
product: C=C1C(=O)CC1C
barrier: 3.77 ± 0.02 eV
reaction energy: -1.79 ± 0.01 eV


reactant: NCC1([SiH3])CCCC(Cl)=N1
product: NC[C@@]12CCC[C@@H](Cl)N1[SiH2]2
barrier: 1.91 ± 0.03 eV
reaction energy: 0.36 ± 0.03 eV

reactant: NCC1([SiH3])CCCC(Cl)=N1
product: C=N.[SiH3]C1=NC(Cl)CCC1
barrier: 2.50 ± 0.03 eV
reaction energy: 1.29 ± 0.03 eV

reactant: NCC1([SiH3])CCCC(Cl)=N1
product: NCC1([SiH2-])CCCC(Cl)=[NH+]1
barrier: 2.53 ± 0.03 eV
reaction energy: 1.88 ± 0.03 eV

reactant: NCC1([SiH3])CCCC(Cl)=N1
product: [SiH3][C@@]12CCC[C@@](Cl)(NC1)N2
barrier: 2.66 ± 0.03 eV
reaction energy: -0.11 ± 0.03 eV

reactant: NCC1([SiH3])CCCC(Cl)=N1
product: Cl.NCC1([SiH3])CCC=C=N1
barrier: 2.90 ± 0.03 eV
reaction energy: 2.56 ± 0.03 eV

reactant: NCC1([SiH3])CCCC(Cl)=N1
product: C=C.C=C(Cl)/N=C(\[SiH3])CN
barrier: 3.06 ± 0.03 eV
reaction energy: 2.25 ± 0.03 eV

reactant: NCC1([SiH3])CCCC(Cl)=N1
product: N=C(Cl)CCC/C([SiH3])=C\N
barrier: 3.13 ± 0.03 eV
reaction energy: 0.30 ± 0.03 eV

reactant: NCC1([SiH3])CCCC(Cl)=N1
product: CCCC1([SiH3])CNC(Cl)=N1
barrier: 4.02 ± 0.03 eV
reaction energy: 0.13 ± 0.03 eV

reactant: NCC1([SiH3])CCCC(Cl)=N1
product: C=N.[SiH3]C1CCCC(Cl)=N1
barrier: 4.48 ± 0.03 eV
reaction energy: 1.11 ± 0.03 eV


reactant: COC(C)SCCF
product: C=COC.FCCS
barrier: 2.66 ± 0.02 eV
reaction energy: 0.93 ± 0.02 eV

reactant: COC(C)SCCF
product: C=CSC(C)OC.F
barrier: 2.74 ± 0.02 eV
reaction energy: 0.47 ± 0.02 eV

reactant: COC(C)SCCF
product: C=CSCCF.CO
barrier: 3.01 ± 0.02 eV
reaction energy: 0.83 ± 0.02 eV

reactant: COC(C)SCCF
product: CC1OCCCS1.F
barrier: 3.88 ± 0.03 eV
reaction energy: -0.50 ± 0.02 eV


reactant: C=C=C(F)CC(O)(F)[SiH](C)C
product: C=CC(=C)F.C[SiH](C)C(=O)F
barrier: 1.30 ± 0.03 eV
reaction energy: -0.66 ± 0.03 eV

reactant: C=C=C(F)CC(O)(F)[SiH](C)C
product: C=C=C(F)CC(=O)[SiH](C)C.F
barrier: 1.79 ± 0.03 eV
reaction energy: 0.47 ± 0.03 eV

reactant: C=C=C(F)CC(O)(F)[SiH](C)C
product: C[Si]1(C)CC=C(F)CC1(O)F
barrier: 2.48 ± 0.03 eV
reaction energy: -1.92 ± 0.03 eV

reactant: C=C=C(F)CC(O)(F)[SiH](C)C
product: CC1=C(F)CC(F)([SiH](C)C)O1
barrier: 2.73 ± 0.03 eV
reaction energy: -1.12 ± 0.03 eV

reactant: C=C=C(F)CC(O)(F)[SiH](C)C
product: C=C=C(F)CC(O)=[Si](C)C.F
barrier: 2.91 ± 0.03 eV
reaction energy: 1.72 ± 0.03 eV

reactant: C=C=C(F)CC(O)(F)[SiH](C)C
product: C=C=C=CC(O)(F)[SiH](C)C.F
barrier: 3.03 ± 0.03 eV
reaction energy: 0.76 ± 0.03 eV